Substituent effects on [R]C(C)(O)O (loss of methane), calculated (gas phase, electronic energies; products apart; closed-shell steps only; lowest routes found; from a machine-learned potential)

R = 2-hydroxyethyl: CC(O)(O)CCO → C.O=C(O)CCO

R,barrier / kJ/mol,reaction energy / kJ/mol
amino,311 ± 2,-46 ± 1
methoxy,321 ± 1,-34 ± 1
trimethylsilyl,327 ± 2,-24 ± 2
tert-butyl,328 ± 1,-19 ± 1
isopropyl,330 ± 1,-16 ± 1
4-methoxyphenyl,330 ± 2,-28 ± 2
cyclobutyl,331 ± 1,-11 ± 1
isopropenyl,331 ± 1,-22 ± 1
4-methylphenyl,332 ± 2,-25 ± 2
hydroxy,333 ± 1,-31 ± 1
phenyl,334 ± 2,-23 ± 2
2-hydroxyethyl,336 ± 1,-12 ± 1
methyl,336 ± 1,-14 ± 1
4-(trifluoromethyl)phenyl,337 ± 4,-18 ± 4
4-cyanophenyl,338 ± 4,-17 ± 4
vinyl,338 ± 1,-20 ± 1
4-pyridyl,339 ± 3,-15 ± 3
dihydroxyboryl,340 ± 2,-19 ± 2
allyl,341 ± 1,-4 ± 1
hydroxymethyl,343 ± 1,0 ± 1
methoxymethyl,343 ± 1,0 ± 1
carbamoyl,344 ± 2,-3 ± 2
methylthio,345 ± 2,-32 ± 2
chloromethyl,347 ± 2,8 ± 2
aminomethyl,348 ± 2,3 ± 2
cyanomethyl,350 ± 2,8 ± 2
trifluoromethyl,360 ± 2,29 ± 2
propynyl,362 ± 1,-12 ± 1